[R]CC(=O)Br: calculated barriers for 13 substituents R (gas phase, no zero-point energy; closed-shell steps only; lowest routes found)

R = methoxycarbonyl: COC(=O)CC(=O)Br → COC(=O)C(Br)C=O

barrier, kJ/mol
O=C(Br)CCF → O=CC(Br)CF: 356 ± 2
O=C(Br)CCCl → O=CC(Br)CCl: 355 ± 2
O=C(Br)Cc1cccs1 → O=CC(Br)c1cccs1: 257 ± 3
O=C(Br)Cc1ccco1 → O=CC(Br)c1ccco1: 258 ± 3
CCC(=O)Br → CC(Br)C=O: 344 ± 2
CP(C)CC(=O)Br → CP(C)C(Br)C=O: 322 ± 2
O=C(Br)Cc1ccc(Cl)cc1 → O=CC(Br)c1ccc(Cl)cc1: 276 ± 3
CC(C)(C)CC(=O)Br → CC(C)(C)C(Br)C=O: 344 ± 2
O=C(Br)CF → O=CC(F)Br: 312 ± 2
Nc1ccc(CC(=O)Br)cc1 → Nc1ccc(C(Br)C=O)cc1: 251 ± 3
COC(=O)CC(=O)Br → COC(=O)C(Br)C=O: 348 ± 3
O=C(Br)CCl → O=CC(Cl)Br: 400 ± 2
CC(=O)Br → O=CCBr: 354 ± 1